Computed barriers and reaction energies (electronic energies, gas phase; relative to separate molecules; ±3 kJ/mol)

CC(=O)N[C:1](C)=[C:2]=O.CO[CH:4]=[CH2:3]>>CO[C@H:4]1[C@@:1](C)(NC(C)=O)[C:2](=O)[CH2:3]1
formed C1–C4, C2–C3
ΔE -125 kJ/mol, barrier 73 kJ/mol

CC(=C=O)[NH:1]C(C)=[O:2].CO[CH:4]=[CH2:3]>>CO[CH2:4][CH2:3][O:2]/C(C)=[N:1]\C(C)=C=O
broken N1–H5; formed O2–C3, H5–C4
ΔE 6 kJ/mol, barrier 260 kJ/mol

CO[CH:4]=[CH2:3].C[C:1](CCO)=[C:2]=O>>CO[C@@H:4]1[C:2](=O)[C@:1](C)(CCO)[CH2:3]1
formed C1–C3, C2–C4
ΔE -100 kJ/mol, barrier 118 kJ/mol

CC(=C=O)CC[OH:1].CO[CH:3]=[CH2:2]>>CO[CH2:3][CH2:2][O:1]CCC(C)=C=O
broken O1–H4; formed O1–C2, H4–C3
ΔE -46 kJ/mol, barrier 273 kJ/mol